Easiest computed reactions found for C#C/C=C\O, by partner (electronic energies, gas phase; reactants and products apart; machine-learned potential)

methylborane: CB/C=C/C=C\O, barrier -0.4 ± 0.5 kcal/mol, ΔE -50.8 ± 0.5 kcal/mol
hydrogen bromide: Br.C=C=CC=O, barrier 12.0 ± 0.4 kcal/mol, ΔE -6.0 ± 0.4 kcal/mol
phosphaethene: OC1C=C=CPC1, barrier 13.6 ± 0.5 kcal/mol, ΔE -21.2 ± 0.5 kcal/mol
formonitrile oxide: O/C=C\c1ccno1, barrier 13.8 ± 0.6 kcal/mol, ΔE -81.8 ± 0.6 kcal/mol
nitrone: C#C[C@@H]1CN(C)O[C@@H]1O, barrier 16.3 ± 0.6 kcal/mol, ΔE -27.4 ± 0.6 kcal/mol
cyclopentadiene: C#C[C@@H]1[C@H](O)[C@@H]2C=C[C@H]1C2, barrier 22.2 ± 0.4 kcal/mol, ΔE -20.8 ± 0.4 kcal/mol
hydrogen cyanide: C#CC(C=N)C=O, barrier 30.1 ± 0.5 kcal/mol, ΔE -7.7 ± 0.5 kcal/mol
hydrazine: N[NH2+]/C=[C-]\C=C/O, barrier 31.4 ± 0.5 kcal/mol, ΔE 29.6 ± 0.5 kcal/mol
hydroxylamine: C=C=CC(O)NO, barrier 38.5 ± 0.5 kcal/mol, ΔE -17.8 ± 0.5 kcal/mol
pyridine: O/C=C\C1=C[C@@H]2C=C[C@H]1N=C2, barrier 39.1 ± 0.8 kcal/mol, ΔE -10.8 ± 0.8 kcal/mol
methanol: C#CCC(O)OC, barrier 45.3 ± 0.3 kcal/mol, ΔE -17.2 ± 0.3 kcal/mol